Calculated reaction energies (gas phase, electronic energies; reactants and products apart; ±0.6 kcal/mol)

Start: CC(C)([SiH3])C(=O)NN

| product | reaction energy (kcal/mol) |
|---|---|
| CC(C)=C(NN)O[SiH3] | 1.0 |
| CC(C)([SiH3])/C(O)=N\N | 12.1 |
| CC(C)(C=O)[SiH2]NN | -1.4 |
| CC(C)[SiH3].NN=C=O | 27.9 |

* * *

Start: CC(C)C1=NOO1.CS/C(Cl)=C/O

| product | reaction energy (kcal/mol) |
|---|---|
| CS[C@](Cl)(C=O)[C@@]1(C(C)C)NOO1 | 0.2 |

* * *

Start: CC/N=C(/C)ONC#N

| product | reaction energy (kcal/mol) |
|---|---|
| CCN(N=C=N)C(C)=O | -31.8 |
| C=C(NCC)ONC#N | 10.0 |
| CC/N=C(/C)ON1C=N1 | 45.7 |

* * *

Start: CON(CO)SC=N

| product | reaction energy (kcal/mol) |
|---|---|
| CON1COC(N)S1 | -8.9 |
| CO/N=C\O.NC=S | -15.8 |
| CNC=S.O=NCO | 1.4 |